Calculated reactions, lowest barriers found (electronic energies, gas phase; products apart; ±0.6 kcal/mol)

reaction, barrier, reaction energy (kcal/mol)
C=C(Br)/C(S)=C1\NC1S>>S/C=C1/NCC(Br)=C1S  27.6  -39.5
C=C(Br)/C(S)=C1\NC1S>>C/C(Br)=C(/S)C1=NC1S  30.3  -11.8
C=C(Br)/C(S)=C1\NC1S>>C=C(Br)C(S)C(=N)C=S  42.4  -25.2
C=C(Br)/C(S)=C1\NC1S>>C=C(Br)C(=S)C1=CN1.S  55.6  44.3
C=C(Br)/C(S)=C1\NC1S>>C=C(Br)/C(S)=C1C=N/1.S  58.4  28.1